Calculated barriers for different R in [R]CC=N with N,N-dimethylvinylamine (addition) (gas phase, no zero-point energy; relative to separate molecules; lowest routes found; ±0.6 kcal/mol)

R = mercapto: C=CN(C)C.N=CCS → CC(/N=C/CS)N(C)C

| R | barrier (kcal/mol) | reaction energy (kcal/mol) |
|---|---|---|
| cyanomethyl | 42.6 | -18.2 |
| mercapto | 43.9 | -18.7 |
| fluoro | 46.0 | -17.2 |
| H | 46.1 | -16.2 |
| trifluoromethoxy | 46.3 | -19.4 |